Calculated relative energies of isomers, eV (gas phase, no zero-point energy; best shapes found; ±0.03 eV)

| isomer | energy |
|---|---|
| CCCC(Br)(Br)C(C)=O | 0.00 |
| C=C(Br)C(C)(Br)OCC | 0.77 |
| CCO[C@@]1(Br)C[C@]1(C)Br | 1.25 |
| CCOC1(C)CC1(Br)Br | 1.40 |